Computed reactant, transition state and product (electronic energies, gas phase; from a machine-learned potential, ±1.4 kcal/mol)

CCO/N=C(\F)[C@H]1C[C@H]1C → CCON1CC(C)C=C1F ([1,3] shift of a group)

22
reactant, positions in Å
C 3.32 -1.05 -1.94
C 2.09 -1.38 -1.12
O 1.17 -0.30 -1.30
N 0.06 -0.55 -0.51
C -0.85 0.32 -0.68
F -0.72 1.32 -1.56
C -2.10 0.36 0.07
C -2.25 -0.45 1.33
C -2.14 1.04 1.43
C -0.90 1.67 2.00
H 3.78 -0.13 -1.59
H 3.05 -0.93 -2.98
H 4.04 -1.86 -1.85
H 1.63 -2.31 -1.44
H 2.33 -1.46 -0.05
H -2.98 0.49 -0.55
H -1.40 -1.03 1.63
H -3.21 -0.92 1.50
H -3.06 1.57 1.62
H -0.02 1.07 1.77
H -0.98 1.74 3.09
H -0.74 2.67 1.60

22
transition state, 55.0 kcal/mol above the reactant
C 3.04 -1.44 -1.65
C 1.68 -1.60 -1.01
O 0.97 -0.39 -1.23
N -0.28 -0.49 -0.61
C -1.03 0.54 -0.96
F -0.82 1.13 -2.15
C -2.02 1.07 -0.15
C -1.58 -0.45 1.46
C -1.87 0.99 1.34
C -0.79 1.88 1.91
H 3.55 -0.58 -1.24
H 2.94 -1.30 -2.73
H 3.64 -2.33 -1.47
H 1.12 -2.43 -1.44
H 1.77 -1.77 0.07
H -2.88 1.54 -0.61
H -0.63 -0.81 1.82
H -2.33 -1.17 1.19
H -2.84 1.22 1.78
H 0.17 1.64 1.44
H -0.69 1.70 2.98
H -1.00 2.93 1.74

22
product, -3.6 kcal/mol relative to the reactant
C 2.82 -1.50 -1.06
C 1.36 -1.77 -0.83
O 0.75 -0.52 -0.52
N -0.66 -0.74 -0.30
C -1.33 0.21 -1.09
F -1.29 -0.01 -2.40
C -1.92 1.20 -0.45
C -1.01 -0.33 1.08
C -1.59 1.10 1.02
C -0.62 2.18 1.48
H 3.28 -1.09 -0.16
H 2.96 -0.79 -1.87
H 3.34 -2.43 -1.31
H 0.88 -2.19 -1.72
H 1.20 -2.47 -0.00
H -2.51 1.98 -0.91
H -0.12 -0.42 1.70
H -1.77 -1.03 1.44
H -2.50 1.14 1.62
H 0.32 2.09 0.94
H -0.42 2.09 2.54
H -1.03 3.18 1.29

Bond lengths, start to saddle to product (Å; atoms in order): C7–C8 1.50, 2.26, 2.35; N4–C8 2.96, 2.45, 1.48


CC1(N=S)CS1 → CC1=NSSC1 ([1,3] shift of a group)

11
reactant, positions in Å
C -0.10 0.21 -1.37
C 0.21 -0.03 0.08
N 1.27 0.83 0.53
S 2.52 0.27 1.29
C -0.90 -0.21 1.04
S 0.04 -1.73 0.73
H -0.98 -0.37 -1.65
H 0.73 -0.10 -2.00
H -0.29 1.27 -1.53
H -1.91 -0.17 0.64
H -0.78 0.21 2.03

11
transition state, 12.5 kcal/mol above the reactant
C -0.17 0.29 -1.43
C 0.27 0.16 -0.00
N 1.39 0.68 0.39
S 2.38 0.42 1.59
C -0.73 -0.33 1.04
S -0.18 -1.99 0.79
H -0.87 -0.50 -1.66
H 0.68 0.24 -2.10
H -0.66 1.26 -1.56
H -1.75 -0.13 0.71
H -0.52 0.08 2.02

11
product, -41.0 kcal/mol relative to the reactant
C -0.13 0.88 -1.29
C 0.34 0.09 -0.11
N 1.58 0.05 0.20
S 1.96 -0.83 1.58
C -0.69 -0.56 0.79
S 0.15 -1.88 1.69
H -0.60 0.23 -2.02
H 0.71 1.40 -1.75
H -0.87 1.61 -0.97
H -1.50 -1.01 0.22
H -1.11 0.20 1.45

Bond lengths, start to saddle to product (Å; atoms in order): C2–S6 1.82, 2.33, 2.68; S4–S6 3.23, 3.60, 2.09